Calculated reaction energies (electronic energies, gas phase; reactants and products apart; closed-shell steps only; from a machine-learned potential)

reactant: C=CC(=O)OC(O)(Cl)SC
product: C=CC(=O)O.CSC(=O)Cl
reaction energy: -0.32 ± 0.03 eV

reactant: C=CC(=O)OC(O)(Cl)SC
product: C=CC(=O)OC(=O)SC.Cl
reaction energy: -0.16 ± 0.03 eV

reactant: C=CC(=O)OC(O)(Cl)SC
product: C=CC(=O)OC(=O)Cl.CS
reaction energy: 0.36 ± 0.03 eV

reactant: C=CC(=O)OC(O)(Cl)SC
product: CS[C@@]1(Cl)OC(=O)[C@@H](C)O1
reaction energy: -0.45 ± 0.03 eV


reactant: C=CC(C=C)=CC=O
product: C=CC1=CCOC=C1
reaction energy: -0.09 ± 0.01 eV

reactant: C=CC(C=C)=CC=O
product: C=C=C(C=C)/C=C\O
reaction energy: 0.79 ± 0.01 eV

reactant: C=CC(C=C)=CC=O
product: C=CC1=CC[C@@H]2O[C@H]12
reaction energy: 0.24 ± 0.01 eV


reactant: CCC1(C(=O)F)CCO1
product: C=C(CC)C(=O)F.C=O
reaction energy: 0.40 ± 0.03 eV

reactant: CCC1(C(=O)F)CCO1
product: C/C=C(\CCO)C(=O)F
reaction energy: -0.50 ± 0.03 eV

reactant: CCC1(C(=O)F)CCO1
product: C=C.CCC(=O)C(=O)F
reaction energy: 0.45 ± 0.03 eV

reactant: CCC1(C(=O)F)CCO1
product: CCC1(F)CCO1.[C-]#[O+]
reaction energy: 0.30 ± 0.03 eV

reactant: CCC1(C(=O)F)CCO1
product: CCC1(C(=O)F)[CH-]C[OH+]1
reaction energy: 3.76 ± 0.03 eV


reactant: C[C@@H]1CC[Si@]1(N)C=O
product: C=CC.C=[Si](N)C=O
reaction energy: 2.05 ± 0.02 eV

reactant: C[C@@H]1CC[Si@]1(N)C=O
product: CCCC[Si](N)=C=O
reaction energy: 0.56 ± 0.02 eV

reactant: C[C@@H]1CC[Si@]1(N)C=O
product: CCCC[Si](=N)C=O
reaction energy: 1.13 ± 0.02 eV


reactant: CC1(C#N)C=C(Br)CCC1=N
product: CC(=C=N)/C=C(/Br)CCC#N
reaction energy: 1.07 ± 0.03 eV

reactant: CC1(C#N)C=C(Br)CCC1=N
product: CC(=C=N)/C=C(/Br)CC=C=N
reaction energy: 2.28 ± 0.03 eV

reactant: CC1(C#N)C=C(Br)CCC1=N
product: CC(C#N)/C=C(/Br)CCC#N
reaction energy: 0.20 ± 0.03 eV

reactant: CC1(C#N)C=C(Br)CCC1=N
product: CC12C=C(Br)CCC1=NC2=N
reaction energy: 0.93 ± 0.03 eV

reactant: CC1(C#N)C=C(Br)CCC1=N
product: CC/C(Br)=C\C(C)(C#N)C#N
reaction energy: 0.48 ± 0.03 eV


reactant: C[C@@H](CO)[C@](C)(F)C(Cl)Cl
product: CC(=C(Cl)Cl)C(C)CO.F
reaction energy: 0.60 ± 0.03 eV

reactant: C[C@@H](CO)[C@](C)(F)C(Cl)Cl
product: C=C(C(Cl)Cl)C(C)CO.F
reaction energy: 0.66 ± 0.03 eV

reactant: C[C@@H](CO)[C@](C)(F)C(Cl)Cl
product: C/C(CO)=C(/C)C(Cl)Cl.F
reaction energy: 0.60 ± 0.03 eV

reactant: C[C@@H](CO)[C@](C)(F)C(Cl)Cl
product: C=C(C)C(C)(F)C(Cl)Cl.O
reaction energy: 0.46 ± 0.03 eV

reactant: C[C@@H](CO)[C@](C)(F)C(Cl)Cl
product: C=O.CCC(C)(F)C(Cl)Cl
reaction energy: 0.74 ± 0.03 eV


reactant: CO/C(=C/Cl)C(N)NO
product: COC(/C=N/O)=C/Cl.N
reaction energy: 0.15 ± 0.03 eV

reactant: CO/C(=C/Cl)C(N)NO
product: CO[C@@]1(CCl)[C@H](N)N1O
reaction energy: 0.40 ± 0.03 eV

reactant: CO/C(=C/Cl)C(N)NO
product: CO/C(=C/Cl)C(=N)N.O
reaction energy: -1.56 ± 0.03 eV

reactant: CO/C(=C/Cl)C(N)NO
product: COC(=C/Cl)/N=C/N.O
reaction energy: -1.55 ± 0.03 eV


reactant: CN1CC[C@@H](O)[C@]1(C)F
product: C=C1C(O)CCN1C.F
reaction energy: 0.76 ± 0.03 eV

reactant: CN1CC[C@@H](O)[C@]1(C)F
product: CC1=C(O)CCN1C.F
reaction energy: 0.87 ± 0.03 eV

reactant: CN1CC[C@@H](O)[C@]1(C)F
product: C=C(F)C(O)CCNC
reaction energy: 1.12 ± 0.03 eV

reactant: CN1CC[C@@H](O)[C@]1(C)F
product: C/N=C(\C)C(O)CCF
reaction energy: 0.55 ± 0.03 eV

reactant: CN1CC[C@@H](O)[C@]1(C)F
product: CC(F)N(C)CCC=O
reaction energy: 0.57 ± 0.03 eV

reactant: CN1CC[C@@H](O)[C@]1(C)F
product: C=C(F)N(C)CCCO
reaction energy: 1.07 ± 0.03 eV


reactant: CC1(Cl)C=NC1.S=C[C@@]12C[C@@H]1O2
product: C[C@@]1(Cl)C=N[C@@H]1[C@@H](S)[C@@]12C[C@@H]1O2
reaction energy: -0.97 ± 0.04 eV


reactant: C/C(F)=C/[C@@]1(C)O[C@@H](S)S1
product: CC(=S)/C=C(/C)F.O=CS
reaction energy: -0.10 ± 0.03 eV

reactant: C/C(F)=C/[C@@]1(C)O[C@@H](S)S1
product: C/C(F)=C/C(C)(O)SC=S
reaction energy: -0.40 ± 0.03 eV


reactant: O/C=N/CPS.OC1CNP1
product: OPC(O)CN/C=N/CPS
reaction energy: -1.38 ± 0.03 eV


reactant: CNOC(C)=C=S
product: CC1=C([S-])[NH+](C)O1
reaction energy: 0.38 ± 0.02 eV